Calculated relative energies of isomers, kcal/mol (gas phase, no zero-point energy; best shapes found)

CN(C=O)SO/C=N\S  0
CO/C=N/SO/C=N\S  20 ± 1
COC(N=S)N(S)C=O  24 ± 2

CNC(=O)C(N)OC(F)(F)F  0
COC(=N)C(N)OC(F)(F)F  17 ± 1
C[NH2+]/C([O-])=C(\N)OC(F)(F)F  40 ± 1

COC(N)C(=O)NCN  0
COC(N)/C(O)=N/CN  14 ± 1
CO/C(N)=C(\O)NCN  25 ± 1
COC(N)C1(O)NCN1  29 ± 1

C=C1CNC(C)(C)C1  0
C[C@]12CN[C@](C)(C1)C2  9 ± 1
C=C(C)CC(=C)CN  13 ± 1
CC1(C)CC2(C)CN12  25 ± 1

CC(N=[N+]=[N-])B(O)O  0
C/C=N\N=N/B(O)O  7 ± 1
C/C(=N\N=N)B(O)O  8 ± 1
CC1N=[N+]([NH-])OB1O  50 ± 1

CC1(Cl)CCN=C1N  0
CC1(Cl)CN=C(N)C1  0
CC(CCl)CN=C=N  22 ± 1
CC1(CCl)CNC1=N  23 ± 1
CC1(CCl)CN=C1N  24 ± 1
C=N/C(N)=C(/C)CCl  29 ± 1

CC1=CNC=CC1Cl  0
CC1(Cl)C=CC=NC1  7 ± 1
C[C@@]12C=NC[C@@H]1[C@@H]2Cl  19 ± 1
C=C1[C@@H](Cl)C[C@H]2N[C@@H]12  27 ± 1
CC1C=[NH+][CH-]C=C1Cl  29 ± 1
CC1=CN[C]CC1Cl  42 ± 1

C/C(S)=C(\Cl)C(=O)F  0
CC(=S)C(Cl)C(=O)F  5 ± 1
CC(=S)/C(Cl)=C(\O)F  9 ± 1
C=C(S)/C(Cl)=C(\O)F  24 ± 1

CO[C@@H]1C[C@H](SC)[C@H](C)N1  0
CN[C@@H](C)[C@H](CC=O)SC  2 ± 1
CO/C=N\[C@@H](C)[C@H](C)SC  6 ± 1
C=C[C@H](C[C@H](N)OC)SC  11 ± 1

N#C/C(CP)=N\S  0
N#CC1(NS)CP1  4 ± 1
N#C/C(=C\P)NS  5 ± 1
N=C=C(C=P)NS  31 ± 1
P/C=C1\[C]NSN1  44 ± 1